Calculated reaction energies (gas phase, electronic energies; relative to separate molecules; closed-shell steps only; from a machine-learned potential)

# C=C(CC)CN.[O+]#CC1(O)[BH2-]C1

| product | reaction energy (kcal/mol) | kind |
|---|---|---|
| CCC(C)(CN)C1=[O+][BH2-]CC1=O | -61.9 ± 0.8 |  |

# CPS/[N+](C)=C1\O[BH2-]CN1O

| product | reaction energy (kcal/mol) | kind |
|---|---|---|
| C[BH2-]O/C(N=O)=[N+](/C)SPC | +41.2 ± 0.8 |  |

# C=CC1(C)CC1=C=O

| product | reaction energy (kcal/mol) | kind |
|---|---|---|
| C=C1C(=O)CC=C1C | -44.6 ± 0.3 | [3,3] sigmatropic shift |
| C=CC(=C)CC#CO | +14.4 ± 0.3 |  |
| C=CC(=C)CC=C=O | -15.1 ± 0.3 |  |
| C=C=C(C)CC#CO | +27.4 ± 0.3 |  |